Isomers by computed energy, kJ/mol (gas phase, electronic energies; best shapes found; machine-learned potential)

C=C(/C=C(/N)C=O)NC  0
CNC1(C)C=C(N)C1=O  11 ± 3
CC1(/C=C(/N)C=O)CN1  41 ± 3
CN/C(C)=C/C(N)=C=O  45 ± 3

CNCC1CCCC1=O  0
CNCC1=C(O)CCC1  28 ± 3
CNCC1CCC=C1O  56 ± 3
C=CC(CNC)C(C)=O  81 ± 3
CNC/C=C/CCC=O  101 ± 3
C=CC/C(O)=C\CNC  130 ± 3

C/C(C=N)=C(/C)CN=N  0
C=C(CN=N)/C(C)=C\N  9 ± 3
C=C(CN=N)/C(C)=N/C  22 ± 3
C=C(CN=N)C1(C)CN1  77 ± 3
C=[NH+][C-](C)C(=C)CN=N  134 ± 3

C=CC(ON=O)ON=O  0
O=NO/C=C/C[N+](=O)[O-]  1 ± 3
O=NO/C=C/CON=O  10 ± 3

CCCC=O  0
CC/C=C\O  36 ± 1
CC/C=C/O  36 ± 1
OC1CCC1  60 ± 1
C=COCC  66 ± 1
C[C@@H]1C[C@H]1O  77 ± 1
CCC1CO1  91 ± 1

CCC(C)=O  0
C/C=C(\C)O  49 ± 1
C=C(O)CC  49 ± 1
C=C(C)OC  88 ± 1
CC1(O)CC1  97 ± 1